Substituent effects on [R]CC(Br)C(=C)C (loss of hydrogen bromide), computed (electronic energies, gas phase; products apart; lowest routes found; ±3 kJ/mol)

R = cyclopropyl: C=C(C)C(Br)CC1CC1 → Br.C=C(C)/C=C/C1CC1

| R | barrier (kJ/mol) | reaction energy (kJ/mol) |
|---|---|---|
| aminomethyl | 194 | 76 |
| methoxycarbonyl | 195 | 63 |
| H | 205 | 81 |
| cyclopropyl | 206 | 75 |
| methylsulfinyl | 217 | 70 |